Lowest calculated barriers found (gas phase, no zero-point energy; relative to separate molecules; closed-shell steps only; from a machine-learned potential, ±0.03 eV)

product, barrier, reaction energy (eV)

Start: CCCOS(C)(=O)=O.O=COO
C=S(=O)(OCCC)OC(O)OO	2.22	2.05
Start: C=P.CCOS(C)(=O)=O
CCOS12(C)([O-])C[PH+]1O2	1.65	1.07
C=S(=O)(OCC)OPC	1.72	0.58
C=PO[SH](C)(=O)OCC	2.43	1.19
C=S(=O)(OCC)OCP	2.48	1.50
CCOCPS(C)(=O)=O	2.86	-0.38
CCOS(=O)(=O)CPC	2.92	-1.24